Computed reactions, easiest found (electronic energies, gas phase; reactants and products apart; closed-shell steps only; machine-learned potential)

reactant: CC(C)NO.NC1CN=C1Cl
product: CC(C)N(O)C1=NCC1N.Cl
reaction energy: -0.33 ± 0.03 eV
barrier: 0.96 ± 0.03 eV

reactant: CC(C)NO.NC1CN=C1Cl
product: CC(C)NO[C@]1(Cl)NC[C@H]1N
reaction energy: -0.97 ± 0.03 eV
barrier: 2.04 ± 0.04 eV

reactant: C=CC(C)(F)NC
product: C=C/C(C)=N\C.F
reaction energy: +0.56 ± 0.02 eV
barrier: 1.70 ± 0.02 eV

reactant: C=CC(C)(F)NC
product: C=CC(=C)NC.F
reaction energy: +0.62 ± 0.02 eV
barrier: 1.73 ± 0.02 eV

reactant: C=CC(C)(F)NC
product: C/C=C(\C)F.C=N
reaction energy: +0.97 ± 0.02 eV
barrier: 2.77 ± 0.02 eV

reactant: C=CC(C)(F)NC
product: C[C@H]1N(C)[C@@]1(C)F
reaction energy: +0.52 ± 0.02 eV
barrier: 3.18 ± 0.02 eV

reactant: OC1=CC=C=C1
product: O=C1C=C=CC1
reaction energy: -0.66 ± 0.09 eV
barrier: 2.37 ± 0.09 eV

reactant: OC1=CC=C=C1
product: OC1=C=CC=C1
reaction energy: +0.07 ± 0.09 eV
barrier: 2.58 ± 0.09 eV

reactant: OC1=CC=C=C1
product: O=C1C=CC=C1
reaction energy: -3.01 ± 0.09 eV
barrier: 2.89 ± 0.09 eV

reactant: C=CNNC(S)(Cl)C#CO
product: C=CNNC(=S)C#CO.Cl
reaction energy: -0.26 ± 0.03 eV
barrier: 0.36 ± 0.03 eV

reactant: C=CNNC(S)(Cl)C#CO
product: C=CN/N=C(\S)C#CO.Cl
reaction energy: -0.02 ± 0.03 eV
barrier: 0.45 ± 0.03 eV

reactant: C=CNNC(S)(Cl)C#CO
product: C=CNNC(Cl)=C=C=O.S
reaction energy: -0.60 ± 0.03 eV
barrier: 1.92 ± 0.03 eV

reactant: C=CNNC(S)(Cl)C#CO
product: C=CN/N=C(\Cl)C#CO.S
reaction energy: +0.09 ± 0.03 eV
barrier: 2.09 ± 0.03 eV

reactant: C=CNNC(S)(Cl)C#CO
product: C=CNNC(S)(Cl)C=C=O
reaction energy: -1.46 ± 0.03 eV
barrier: 2.86 ± 0.03 eV

reactant: CC/C=C(/CF)C(=O)S
product: CC/C=C(/CF)C(O)=S
reaction energy: +0.04 ± 0.03 eV
barrier: 1.27 ± 0.03 eV

reactant: CC/C=C(/CF)C(=O)S
product: C/C=C\C(CF)=C(/O)S
reaction energy: +0.57 ± 0.03 eV
barrier: 1.62 ± 0.03 eV

reactant: CC/C=C(/CF)C(=O)S
product: C/C=C/C(=C=O)CF.S
reaction energy: +1.15 ± 0.03 eV
barrier: 2.38 ± 0.03 eV

reactant: CC/C=C(/CF)C(=O)S
product: C/C=C\C(=C=O)CF.S
reaction energy: +1.22 ± 0.03 eV
barrier: 2.39 ± 0.03 eV

reactant: CC/C=C(/CF)C(=O)S
product: C=C(/C=C/C)C(=O)S.F
reaction energy: +0.32 ± 0.03 eV
barrier: 2.98 ± 0.03 eV

reactant: CC[C@H]1CC(=O)[C@@H]1Cl
product: C=C(O)C(Cl)/C=C\C
reaction energy: +0.35 ± 0.02 eV
barrier: 2.52 ± 0.02 eV

reactant: CC[C@H]1CC(=O)[C@@H]1Cl
product: CC/C=C/C(O)=C/Cl
reaction energy: +0.10 ± 0.02 eV
barrier: 3.66 ± 0.09 eV